Loss of hydrogen fluoride: 5 computed examples (gas phase, electronic energies; products apart; closed-shell steps only; ±0.6 kcal/mol)

reaction energy, barrier in kcal/mol
C[C@@H]1C[C@@](C)(F)C[C@H](F)O1>>C[C@H]1O[C@@H]2C[C@](C)(F)[C@H]12.F  45.8  76.0
CC(=O)C1(F)CCN1>>CC(=O)C1=CCN1.F  23.5  46.1
CC(C)(F)CS>>C=C(C)CS.F  17.7  57.2
C[C@@](F)(CO)C[C@H](O)Cl>>C/C(=C/C(O)Cl)CO.F  18.3  63.0
C/C=C(\F)C#CCO>>CC=C=C=C=CO.F  25.2  79.8